Isomers, calculated energies in eV (gas phase, no zero-point energy; best shapes found)

FC(=S)C1=CCC=C1  0.00
FC1=C2C=CCC2S1  1.14 ± 0.02
FC(=S)C1=C[C@@H]2C[C@H]12  1.97 ± 0.02

---

C/N=C(\O)CC(C)=N  0.00
C=C(N)C/C(O)=N/C  0.30 ± 0.03
C=N[C@@]1(O)C[C@@]1(C)N  1.25 ± 0.02

---

C=NC(=O)SC(C)=N  0.00
C=NC(=O)/C(C)=[NH+]/[S-]  0.36 ± 0.02
C=NC(=O)C1(C)NS1  0.72 ± 0.02

---

C=[S+][c-]1cc(C)cn1  0.00
CSC1=C=C(C)C=N1  1.83 ± 0.09
[CH]/N=C(/C#CC)SC  2.01 ± 0.09